[R]C=O with 1-methoxybutadiene (addition): computed barriers against R (electronic energies, gas phase; relative to separate molecules; lowest routes found; machine-learned potential)

R = 2-thienyl: C=C/C=C/OC.O=Cc1cccs1 → C=C=CC(OC)OCc1cccs1

barrier, kJ/mol
C=C/C=C/OC.O=CC1CCC1 → C=C=CC(OC)OCC1CCC1: 217 ± 2
C=C/C=C/OC.O=CCCl → C=C=CC(OC)OCCCl: 207 ± 3
C=C/C=C/OC.C=O → C=C=CC(OC)OC: 201 ± 1
C=C/C=C/OC.O=Cc1cccs1 → C=C=CC(OC)OCc1cccs1: 222 ± 4
C=C/C=C/OC.O=CCC(=O)O → C=C=CC(OC)OCCC(=O)O: 211 ± 2